Lowest calculated barriers found (gas phase, electronic energies; products apart; closed-shell steps only; machine-learned potential)

CO/C=C\[C@@H]1C[C@@H]1[C@H]1CO1

| product | barrier (eV) | reaction energy (eV) | kind |
|---|---|---|---|
| COC/C=C/C/C=C1\CO1 | 2.67 ± 0.02 | 0.19 ± 0.02 |  |
| CO/C=C\[C@@H]1C[C@@H]1C(C)=O | 2.72 ± 0.09 | -1.41 ± 0.02 |  |

* * *

C=C[C@@H]1C[C@H]1[N+](=O)[O-]

| product | barrier (eV) | reaction energy (eV) | kind |
|---|---|---|---|
| C=CC(C=C)ON=O | 2.47 ± 0.09 | -0.04 ± 0.02 |  |
| C=CC1C=[N+]([O-])OC1 | 2.75 ± 0.03 | 0.03 ± 0.02 | [1,3] shift of a group |
| C=CC1=CC1.O=NO | 2.89 ± 0.03 | 1.74 ± 0.02 |  |
| C=CC1C/C1=[N+](\[O-])O | 2.93 ± 0.02 | 1.32 ± 0.02 | [1,3] hydrogen shift |

* * *

C=C[C@@H]1C[C@@H]1C(F)F

| product | barrier (eV) | reaction energy (eV) | kind |
|---|---|---|---|
| C/C=C\CC=C(F)F | 1.97 ± 0.03 | -0.02 ± 0.02 |  |

* * *

C=C[C@@H]1C[C@H]1c1ccc(C#N)cc1

| product | barrier (eV) | reaction energy (eV) | kind |
|---|---|---|---|
| C/C=C\C=C\c1ccc(C#N)cc1 | 2.34 ± 0.10 | -0.56 ± 0.04 |  |
| C=C(/C=C\C)c1ccc(C#N)cc1 | 2.77 ± 0.10 | -0.39 ± 0.04 |  |